Computed reactions, easiest found (gas phase, electronic energies; products apart, ions in contact; closed-shell steps only)

reactant: COC(O)(C[N+](=O)[O-])SC
product: COC(=O)C[N+]([O-])(O)SC
barrier: 37.6 ± 0.8 kcal/mol
reaction energy: 14.5 ± 0.7 kcal/mol

reactant: COC(O)(C[N+](=O)[O-])SC
product: COC(=O)C[N+](=O)O.C[S-]
barrier: 49.9 ± 2.1 kcal/mol
reaction energy: 39.9 ± 2.1 kcal/mol

reactant: COC(O)(C[N+](=O)[O-])SC
product: C=[S+]C(O)(CN([O-])O)OC
barrier: 58.0 ± 2.1 kcal/mol
reaction energy: 56.2 ± 2.1 kcal/mol

reactant: COC(O)(C[N+](=O)[O-])SC
product: COC(O)(CN=O)S(C)=O
barrier: 63.8 ± 0.8 kcal/mol
reaction energy: 11.4 ± 0.8 kcal/mol

reactant: COC(O)(C[N+](=O)[O-])SC
product: COC(O)(CON=O)SC
barrier: 65.2 ± 0.7 kcal/mol
reaction energy: 2.5 ± 0.7 kcal/mol

reactant: COC(O)(C[N+](=O)[O-])SC
product: CSC1(O)CN(O)OCO1
barrier: 66.3 ± 2.1 kcal/mol
reaction energy: 2.4 ± 0.8 kcal/mol

reactant: COC(O)(C[N+](=O)[O-])SC
product: COC(O)(/C=[N+](\[O-])O)SC
barrier: 68.0 ± 0.7 kcal/mol
reaction energy: 12.5 ± 0.7 kcal/mol

reactant: COC(O)(C[N+](=O)[O-])SC
product: COC1(O)C[N+]([O-])(OC)S1
barrier: 86.5 ± 0.7 kcal/mol
reaction energy: 38.4 ± 0.7 kcal/mol

* * *

reactant: COC(O)(CSC)C(C)(C)C
product: CO.CSCC(=O)C(C)(C)C
barrier: 42.5 ± 0.8 kcal/mol
reaction energy: 8.9 ± 0.8 kcal/mol

reactant: COC(O)(CSC)C(C)(C)C
product: CO.CS/C=C(/O)C(C)(C)C
barrier: 65.9 ± 0.8 kcal/mol
reaction energy: 23.8 ± 0.8 kcal/mol

reactant: COC(O)(CSC)C(C)(C)C
product: COC(=O)C(C)(C)C.CSC
barrier: 74.0 ± 0.8 kcal/mol
reaction energy: -4.6 ± 0.8 kcal/mol

reactant: COC(O)(CSC)C(C)(C)C
product: COCC(O)(SC)C(C)(C)C
barrier: 76.6 ± 0.8 kcal/mol
reaction energy: 7.6 ± 0.8 kcal/mol

* * *

reactant: COC(O)(CO)CCC(C)=O
product: CO[C@]1(CO)CC[C@@](C)(O)O1
barrier: 41.6 ± 0.4 kcal/mol
reaction energy: -2.8 ± 0.4 kcal/mol

reactant: COC(O)(CO)CCC(C)=O
product: CC(=O)CC/C(O)=C\O.CO
barrier: 68.4 ± 0.5 kcal/mol
reaction energy: 24.4 ± 0.4 kcal/mol

reactant: COC(O)(CO)CCC(C)=O
product: CCC(C)=O.COC(=O)CO
barrier: 83.1 ± 0.5 kcal/mol
reaction energy: 1.1 ± 0.4 kcal/mol

reactant: COC(O)(CO)CCC(C)=O
product: COC1(CO)CCO1.C[C]O
barrier: 128.3 ± 0.5 kcal/mol
reaction energy: 93.2 ± 0.4 kcal/mol

* * *

reactant: COC(C)(O)c1ccco1
product: CC(=O)c1ccco1.CO
barrier: 43.1 ± 0.4 kcal/mol
reaction energy: 7.9 ± 0.4 kcal/mol

reactant: COC(C)(O)c1ccco1
product: C/C(O)=C1/CC=CO1.C=O
barrier: 58.6 ± 0.4 kcal/mol
reaction energy: 33.4 ± 0.4 kcal/mol

reactant: COC(C)(O)c1ccco1
product: C=C(OC)c1ccco1.O
barrier: 63.9 ± 0.4 kcal/mol
reaction energy: 15.2 ± 0.4 kcal/mol

reactant: COC(C)(O)c1ccco1
product: CO[C@]1(C)O[C@]12CC=CO2
barrier: 67.9 ± 0.4 kcal/mol
reaction energy: 24.3 ± 0.4 kcal/mol

reactant: COC(C)(O)c1ccco1
product: COC(C)=O.c1ccoc1
barrier: 72.3 ± 0.4 kcal/mol
reaction energy: -1.1 ± 0.4 kcal/mol

reactant: COC(C)(O)c1ccco1
product: COC1C=C/C(=C(/C)O)O1
barrier: 77.4 ± 2.0 kcal/mol
reaction energy: 14.8 ± 0.4 kcal/mol

reactant: COC(C)(O)c1ccco1
product: C.COC(=O)c1ccco1
barrier: 81.1 ± 0.5 kcal/mol
reaction energy: -4.6 ± 0.4 kcal/mol

* * *

reactant: COC(O)CC#N
product: CO.N#CCC=O
barrier: 45.7 ± 0.5 kcal/mol
reaction energy: 18.1 ± 0.5 kcal/mol

reactant: COC(O)CC#N
product: C=C=N.COC=O
barrier: 47.0 ± 0.5 kcal/mol
reaction energy: 26.9 ± 0.5 kcal/mol

reactant: COC(O)CC#N
product: CO/C=C\C#N.O
barrier: 65.1 ± 0.5 kcal/mol
reaction energy: 16.7 ± 0.5 kcal/mol

reactant: COC(O)CC#N
product: CC#N.COC=O
barrier: 68.9 ± 0.6 kcal/mol
reaction energy: -0.9 ± 0.5 kcal/mol

reactant: COC(O)CC#N
product: COC(O)C=C=N
barrier: 93.3 ± 0.5 kcal/mol
reaction energy: 27.3 ± 0.5 kcal/mol

reactant: COC(O)CC#N
product: N=C1COC(O)C1
barrier: 99.9 ± 0.6 kcal/mol
reaction energy: -0.7 ± 0.5 kcal/mol

* * *

reactant: COC(C)(O)NC(C)=O
product: CC(=N)O.COC(C)=O
barrier: 17.8 ± 0.6 kcal/mol
reaction energy: 9.2 ± 0.6 kcal/mol

reactant: COC(C)(O)NC(C)=O
product: CC(=O)NC(C)=O.CO
barrier: 42.0 ± 0.6 kcal/mol
reaction energy: 5.9 ± 0.6 kcal/mol

reactant: COC(C)(O)NC(C)=O
product: CC(=O)/N=C(/C)O.CO
barrier: 48.3 ± 0.7 kcal/mol
reaction energy: 13.9 ± 0.6 kcal/mol

reactant: COC(C)(O)NC(C)=O
product: CO/C(C)=N/C(C)=O.O
barrier: 54.3 ± 0.7 kcal/mol
reaction energy: 15.1 ± 0.6 kcal/mol

reactant: COC(C)(O)NC(C)=O
product: C=C(O)NC(C)(O)OC
barrier: 73.1 ± 0.6 kcal/mol
reaction energy: 26.4 ± 0.6 kcal/mol

* * *

reactant: COC(O)(C[N+](=O)[O-])[N+](=O)[O-]
product: CO/C(O)=C/[N+](=O)[O-].O=NO
barrier: 27.1 ± 0.8 kcal/mol
reaction energy: 5.1 ± 0.8 kcal/mol

reactant: COC(O)(C[N+](=O)[O-])[N+](=O)[O-]
product: COC(=O)C[N+](=O)O.O=N[O-]
barrier: 39.9 ± 0.8 kcal/mol
reaction energy: 26.6 ± 0.8 kcal/mol

reactant: COC(O)(C[N+](=O)[O-])[N+](=O)[O-]
product: CO/C(O)=C\[N+](=O)[O-].O=NO
barrier: 41.2 ± 0.8 kcal/mol
reaction energy: 18.6 ± 0.8 kcal/mol

reactant: COC(O)(C[N+](=O)[O-])[N+](=O)[O-]
product: O=[N+]([O-])CC1(O)OCON1O
barrier: 60.4 ± 0.8 kcal/mol
reaction energy: 1.2 ± 0.8 kcal/mol

reactant: COC(O)(C[N+](=O)[O-])[N+](=O)[O-]
product: COC(O)(/C=[N+](/[O-])O)[N+](=O)[O-]
barrier: 66.8 ± 0.8 kcal/mol
reaction energy: 17.6 ± 0.8 kcal/mol

* * *

reactant: C=C(C)CC(O)OC
product: C=C(C)C.COC=O
barrier: 41.9 ± 0.3 kcal/mol
reaction energy: 1.4 ± 0.3 kcal/mol

reactant: C=C(C)CC(O)OC
product: C=C(C)CC=O.CO
barrier: 47.5 ± 0.3 kcal/mol
reaction energy: 16.2 ± 0.3 kcal/mol

reactant: C=C(C)CC(O)OC
product: C=C(C)/C=C/OC.O
barrier: 67.7 ± 0.3 kcal/mol
reaction energy: 15.2 ± 0.3 kcal/mol

reactant: C=C(C)CC(O)OC
product: CO[C@H]1C[C@H](C)CO1
barrier: 81.4 ± 0.3 kcal/mol
reaction energy: -6.5 ± 0.3 kcal/mol

* * *

reactant: COC(O)(CC1CC1)c1ccc(N)cc1
product: COC(=O)CC1CC1.Nc1ccccc1
barrier: 77.1 ± 1.1 kcal/mol
reaction energy: 0.4 ± 1.1 kcal/mol

* * *

reactant: COC(O)(CC#N)CCC#N
product: CO.N#CCCC(=O)CC#N
barrier: 43.5 ± 0.8 kcal/mol
reaction energy: 12.9 ± 0.8 kcal/mol

reactant: COC(O)(CC#N)CCC#N
product: COC1(CC#N)CCC(=N)O1
barrier: 62.3 ± 0.8 kcal/mol
reaction energy: -4.1 ± 0.8 kcal/mol

reactant: COC(O)(CC#N)CCC#N
product: CO/C(=C/C#N)CCC#N.O
barrier: 66.7 ± 0.8 kcal/mol
reaction energy: 12.5 ± 0.8 kcal/mol

reactant: COC(O)(CC#N)CCC#N
product: CC#N.COC(=O)CCC#N
barrier: 67.9 ± 0.8 kcal/mol
reaction energy: -5.4 ± 0.8 kcal/mol

reactant: COC(O)(CC#N)CCC#N
product: CCC#N.COC(=O)CC#N
barrier: 82.7 ± 0.8 kcal/mol
reaction energy: -0.3 ± 0.8 kcal/mol

reactant: COC(O)(CC#N)CCC#N
product: COC(O)(C=C=N)CCC#N
barrier: 95.1 ± 0.8 kcal/mol
reaction energy: 24.3 ± 0.8 kcal/mol

reactant: COC(O)(CC#N)CCC#N
product: COC(O)(CC#N)CC=C=N
barrier: 95.9 ± 0.8 kcal/mol
reaction energy: 23.7 ± 0.8 kcal/mol

* * *

reactant: COC(O)(Cl)Cc1ccncc1
product: COC(=O)Cc1ccncc1.Cl
barrier: 17.4 ± 0.8 kcal/mol
reaction energy: -3.6 ± 0.8 kcal/mol

reactant: COC(O)(Cl)Cc1ccncc1
product: CO.O=C(Cl)Cc1ccncc1
barrier: 49.6 ± 0.9 kcal/mol
reaction energy: 9.9 ± 0.8 kcal/mol

reactant: COC(O)(Cl)Cc1ccncc1
product: COC(=O)Cl.Cc1ccncc1
barrier: 83.6 ± 0.8 kcal/mol
reaction energy: 2.5 ± 0.8 kcal/mol

reactant: COC(O)(Cl)Cc1ccncc1
product: C#[N+][CH-]/C=C1\COC(Cl)(OC)C1
barrier: 114.3 ± 0.9 kcal/mol
reaction energy: 73.2 ± 0.9 kcal/mol

* * *

reactant: COC(O)(CCF)OC
product: CO.COC(=O)CCF
barrier: 38.9 ± 0.6 kcal/mol
reaction energy: 0.0 ± 0.6 kcal/mol

reactant: COC(O)(CCF)OC
product: C=CC(O)(OC)OC.F
barrier: 68.8 ± 0.7 kcal/mol
reaction energy: 15.4 ± 0.6 kcal/mol

reactant: COC(O)(CCF)OC
product: CCF.COC(=O)OC
barrier: 75.4 ± 0.6 kcal/mol
reaction energy: -7.0 ± 0.6 kcal/mol